Easiest reactions found, calculated (gas phase, electronic energies; reactants and products apart; closed-shell steps only; machine-learned potential)

Start: COc1ccc(COC(C)=N)cc1
- C=C1C=CC(OC)=CC1NC(C)=O: activation energy 51.4 ± 0.9 kcal/mol, reaction energy 8.6 ± 0.9 kcal/mol  ([3,3] sigmatropic shift)

Start: C=CNCCF.NCC1NC1=O
- C=CN(CCF)C(=O)C(N)CN: activation energy 19.9 ± 0.8 kcal/mol, reaction energy -49.7 ± 0.8 kcal/mol

Start: OC(F)S
- F.OC=S: activation energy 38.4 ± 0.3 kcal/mol, reaction energy 3.8 ± 0.3 kcal/mol  (loss of hydrogen fluoride)
- F.O=CS: activation energy 39.5 ± 0.3 kcal/mol, reaction energy 2.8 ± 0.3 kcal/mol  (loss of hydrogen fluoride)
- FC=S.O: activation energy 43.8 ± 0.3 kcal/mol, reaction energy 14.6 ± 0.3 kcal/mol  (loss of water)
- O=CF.S: activation energy 46.5 ± 0.3 kcal/mol, reaction energy 2.5 ± 0.3 kcal/mol  (loss of hydrogen sulfide)
- OC(F)=S.[H][H]: activation energy 81.0 ± 0.3 kcal/mol, reaction energy 21.1 ± 0.3 kcal/mol  (loss of hydrogen)

Start: N=C(CCCO)OCC1CCC1
- NC1(OCC2CCC2)CCCO1: activation energy 44.1 ± 0.8 kcal/mol, reaction energy -4.0 ± 0.8 kcal/mol
- CCCOC(=N)OCC1CCC1: activation energy 103.6 ± 0.8 kcal/mol, reaction energy -1.3 ± 0.8 kcal/mol
- CCCO.N#COCC1CCC1: activation energy 105.6 ± 0.8 kcal/mol, reaction energy 26.3 ± 0.8 kcal/mol

Start: COC(=N)CF
- CNC(=O)CF: activation energy 56.9 ± 0.4 kcal/mol, reaction energy -17.5 ± 0.4 kcal/mol  ([1,3] shift of a group)
- CO.N#CCF: activation energy 69.8 ± 0.4 kcal/mol, reaction energy 18.9 ± 0.4 kcal/mol  (loss of methanol)
- COC1=NC1.F: activation energy 76.7 ± 0.4 kcal/mol, reaction energy 42.3 ± 0.4 kcal/mol  (loss of hydrogen fluoride)
- CO.N=C=CF: activation energy 85.7 ± 0.4 kcal/mol, reaction energy 49.2 ± 0.4 kcal/mol  (loss of methanol)
- C=O.N[C]CF: activation energy 88.4 ± 0.4 kcal/mol, reaction energy 55.8 ± 0.4 kcal/mol  (loss of formaldehyde)
- COCC(=N)F: activation energy 91.6 ± 0.4 kcal/mol, reaction energy 5.7 ± 0.4 kcal/mol
- F.N=C1CCO1: activation energy 97.8 ± 0.4 kcal/mol, reaction energy 11.0 ± 0.4 kcal/mol  (loss of hydrogen fluoride)

Start: CSC1(O)CC1
- CS.O=C1CC1: activation energy 56.6 ± 0.4 kcal/mol, reaction energy 27.7 ± 0.4 kcal/mol  (loss of methanethiol)
- CCC(=O)SC: activation energy 59.1 ± 0.5 kcal/mol, reaction energy -29.6 ± 0.4 kcal/mol
- CSC1=CC1.O: activation energy 81.3 ± 0.4 kcal/mol, reaction energy 35.9 ± 0.4 kcal/mol  (loss of water)
- CCCC(O)=S: activation energy 97.5 ± 2.0 kcal/mol, reaction energy -25.7 ± 0.4 kcal/mol

Start: C[C@]12CC[C@H]1[C@]2(C)C(=O)N=O
- C=C1CCC1/C(C)=C(/O)N=O: activation energy 55.1 ± 2.1 kcal/mol, reaction energy -8.9 ± 2.1 kcal/mol

Start: C/C=C(/C)C(C)(O)CC
- C=C(CC)/C(C)=C\C.O: activation energy 65.9 ± 0.4 kcal/mol, reaction energy 11.1 ± 0.4 kcal/mol  (loss of water)
- CC[C@]1(C)O[C@@]1(C)CC: activation energy 71.2 ± 0.4 kcal/mol, reaction energy 4.5 ± 0.4 kcal/mol
- C/C=C/C.CCC(C)=O: activation energy 80.6 ± 0.4 kcal/mol, reaction energy 6.2 ± 0.4 kcal/mol
- C.C/C=C(/C)C(=O)CC: activation energy 85.0 ± 0.4 kcal/mol, reaction energy 3.7 ± 0.4 kcal/mol  (loss of methane)
- C/C=C(/C)C(C)=O.CC: activation energy 85.5 ± 0.4 kcal/mol, reaction energy 6.2 ± 0.4 kcal/mol  (loss of ethane)
- CC[C@]1(C)CC[C@]1(C)O: activation energy 98.7 ± 0.4 kcal/mol, reaction energy 0.3 ± 0.4 kcal/mol

Start: O=C(O)C(=O)C1=CC1F
- O=C1O[C@]1(O)C1=C[C@@H]1F: activation energy 36.6 ± 0.7 kcal/mol, reaction energy 30.5 ± 0.6 kcal/mol
- O=C(O)C1=CC1F.[C-]#[O+]: activation energy 61.3 ± 0.6 kcal/mol, reaction energy 0.4 ± 0.6 kcal/mol  (loss of carbon monoxide)
- O=C=C1C=C1F.O=CO: activation energy 82.4 ± 0.7 kcal/mol, reaction energy 54.5 ± 0.6 kcal/mol  (loss of formic acid)
- O=C1C2=C(F)[C@H]2O[C@@H]1O: activation energy 87.5 ± 0.7 kcal/mol, reaction energy 39.5 ± 0.6 kcal/mol

Start: CCCC(CCC)C(=S)Cl
- C=CC.CCC/C=C(/S)Cl: activation energy 51.0 ± 0.7 kcal/mol, reaction energy 30.7 ± 0.7 kcal/mol  (loss of propene)
- CCC[C@H](C=S)C[C@@H](C)Cl: activation energy 75.2 ± 2.1 kcal/mol, reaction energy 2.8 ± 0.7 kcal/mol
- C=CCCC.CCC(=S)Cl: activation energy 95.0 ± 0.7 kcal/mol, reaction energy 25.7 ± 0.7 kcal/mol

Start: N=C(CCCO)OCC(F)F
- N=C1CCCO1.OCC(F)F: activation energy 53.9 ± 0.8 kcal/mol, reaction energy 5.8 ± 0.8 kcal/mol
- O=C(CCCO)NCC(F)F: activation energy 56.7 ± 0.8 kcal/mol, reaction energy -20.0 ± 0.8 kcal/mol  ([1,3] shift of a group)
- N#CCCCO.OCC(F)F: activation energy 62.7 ± 0.8 kcal/mol, reaction energy 8.8 ± 0.8 kcal/mol
- C=C(F)F.NC(=O)CCCO: activation energy 73.2 ± 0.8 kcal/mol, reaction energy 4.0 ± 0.8 kcal/mol
- C=CCC(=N)OCC(F)F.O: activation energy 74.6 ± 0.8 kcal/mol, reaction energy 11.8 ± 0.8 kcal/mol  (loss of water)
- N=C=CCCO.OCC(F)F: activation energy 82.6 ± 0.8 kcal/mol, reaction energy 36.6 ± 0.8 kcal/mol
- C=O.CCC(=N)OCC(F)F: activation energy 98.8 ± 0.8 kcal/mol, reaction energy 18.6 ± 0.8 kcal/mol  (loss of formaldehyde)

Start: C=CCOC(=N)COC
- C=CCNC(=O)COC: activation energy 38.1 ± 0.6 kcal/mol, reaction energy -17.5 ± 0.6 kcal/mol  ([3,3] sigmatropic shift)
- C=CCO.COCC#N: activation energy 68.2 ± 0.6 kcal/mol, reaction energy 15.2 ± 0.6 kcal/mol
- COCC1=NC(C)CO1: activation energy 78.9 ± 0.7 kcal/mol, reaction energy -14.9 ± 0.6 kcal/mol